Calculated reaction energies (gas phase, no zero-point energy; machine-learned potential, ±2 kcal/mol)

CSC1=C=C(C)C=N1
  C=[S+][c-]1cc(C)cn1   reaction energy -42 kcal/mol
  [CH]/N=C(/C#CC)SC   reaction energy 4 kcal/mol